Computed activation energies (gas phase, no zero-point energy; closed-shell steps only; ±0.5 kcal/mol)

product, barrier (kcal/mol)

Reactions of CC/C(=C\N=N)CO
C/C=C(/C=N\N)CO	44  ([1,5] hydrogen shift)
CCC1(/C=N/N)CO1	91
CCC(/C=N/N)=C\O	92  ([1,5] hydrogen shift)
CCC(=C/O)/C=N/N	95  ([1,5] hydrogen shift)

Reactions of N[C@H]1C[C@@H]1CO
N=CCCCO	60
NCC/C=C/O	64
[NH3+]C1C[C-]1CO	72  ([1,3] hydrogen shift)
[NH3+][C@H]1[CH-][C@@H]1CO	73  ([1,3] hydrogen shift)
CC(N)CC=O	75
C[C@H](N)[C@H]1CO1	76
NC1CCCO1	78
C=C1CC1N.O	80  (loss of water)